Calculated reactions, lowest barriers found (gas phase, no zero-point energy; reactants and products apart; closed-shell steps only; machine-learned potential)

From CN(CO)[C@@H]1C[C@@H]1F
  C=O.CN[C@@H]1C[C@@H]1F   barrier 43.5 ± 0.6 kcal/mol   energy change 19.9 ± 0.6 kcal/mol
  C=C(F)CN(C)CO   barrier 60.4 ± 0.6 kcal/mol   energy change -9.9 ± 0.6 kcal/mol
  C[NH+](CO)C1[CH-]C1F   barrier 62.0 ± 0.6 kcal/mol   energy change 49.0 ± 0.6 kcal/mol
  C/C(F)=C/N(C)CO   barrier 66.5 ± 0.6 kcal/mol   energy change -15.9 ± 0.6 kcal/mol
  C/C(=C/F)N(C)CO   barrier 72.0 ± 0.6 kcal/mol   energy change -13.1 ± 0.6 kcal/mol
  C=C(CF)N(C)CO   barrier 73.6 ± 0.6 kcal/mol   energy change -12.5 ± 0.6 kcal/mol
  CN(CO)C1C=C1.F   barrier 78.4 ± 0.6 kcal/mol   energy change 33.7 ± 0.6 kcal/mol


From CC[SiH2]/C=C/N
  CC[SiH2]CC=N   barrier 65.8 ± 0.4 kcal/mol   energy change 1.0 ± 0.4 kcal/mol
  NC1CC[SiH2]C1   barrier 98.7 ± 0.4 kcal/mol   energy change -8.1 ± 0.4 kcal/mol


From CCCC1=NCC(F)CO1
  C=CF.C=NC(=O)CCC   barrier 56.7 ± 0.7 kcal/mol   energy change 31.5 ± 0.7 kcal/mol
  CCCC1=NC=CCO1.F   barrier 63.0 ± 0.7 kcal/mol   energy change 11.6 ± 0.7 kcal/mol
  CCCC1=NCC=CO1.F   barrier 65.2 ± 0.7 kcal/mol   energy change 11.0 ± 0.7 kcal/mol
  CC/C=C1/NCC(F)CO1   barrier 69.4 ± 0.7 kcal/mol   energy change 14.4 ± 0.7 kcal/mol
  CCC=C=NCC(F)CO   barrier 76.3 ± 0.7 kcal/mol   energy change 31.5 ± 0.7 kcal/mol
  CCC/C=N/CC(F)C=O   barrier 79.4 ± 0.7 kcal/mol   energy change 15.9 ± 0.7 kcal/mol
  C=C(F)CNC(=O)CCC   barrier 92.1 ± 2.1 kcal/mol   energy change -4.1 ± 0.7 kcal/mol


From CCC(O)(O)N(C)O
  CCC(=O)N(C)O.O   barrier 41.4 ± 0.6 kcal/mol   energy change -0.8 ± 0.6 kcal/mol
  C=NC(O)(O)CC.O   barrier 62.4 ± 0.6 kcal/mol   energy change -20.4 ± 0.6 kcal/mol
  CC.CN(O)C(=O)O   barrier 82.1 ± 0.6 kcal/mol   energy change -2.8 ± 0.6 kcal/mol


From CC1CC(=O)N=C(O)S1
  CC1CC(=O)NC(=O)S1   barrier 29.8 ± 0.6 kcal/mol   energy change -16.8 ± 0.6 kcal/mol
  CC(S)CC(=O)N=C=O   barrier 50.5 ± 0.6 kcal/mol   energy change 2.9 ± 0.6 kcal/mol
  C=CC.O=C=NC(O)=S   barrier 51.6 ± 0.6 kcal/mol   energy change 32.2 ± 0.6 kcal/mol
  CC1C=C(O)N=C(O)S1   barrier 64.1 ± 0.7 kcal/mol   energy change 12.4 ± 0.6 kcal/mol
  C/C=C/C(=O)/N=C(/O)S   barrier 71.0 ± 0.7 kcal/mol   energy change 15.8 ± 0.6 kcal/mol


From CCCC#CC(=O)N=O
  C=C.C=C=CC(=O)N=O   barrier 58.9 ± 2.1 kcal/mol   energy change 24.8 ± 2.1 kcal/mol
  CCC=C=C=C(O)N=O   barrier 63.4 ± 2.1 kcal/mol   energy change 5.6 ± 2.1 kcal/mol
  CC/C=C\C(=C=O)N=O   barrier 69.1 ± 2.1 kcal/mol   energy change -18.5 ± 2.1 kcal/mol
  CC1CC1=C=C(O)N=O   barrier 76.9 ± 2.2 kcal/mol   energy change 14.8 ± 2.1 kcal/mol


From O/C=C/C(O)Cl.O[C@@]1(Cl)[C@@H]2OP21
  O[C@H](Cl)C[C@H](O)O[C@@]1(Cl)[C@@H]2OP21   barrier 29.3 ± 0.8 kcal/mol   energy change -25.7 ± 0.8 kcal/mol


From CBC(C)(Cl)C(C)=O
  CB1O[C@@H](C)[C@]1(C)Cl   barrier 32.0 ± 0.6 kcal/mol   energy change -27.1 ± 0.6 kcal/mol
  C=C(Cl)[BH-](C)C(C)=[OH+]   barrier 40.0 ± 0.6 kcal/mol   energy change 23.4 ± 0.6 kcal/mol
  C=C(BC)C(C)=O.Cl   barrier 40.3 ± 0.6 kcal/mol   energy change 18.8 ± 0.6 kcal/mol